[1,3] shift of a group, calculated (electronic energies, gas phase; closed-shell steps only)

(barrier, reaction energy; kcal/mol)
C#CCCCCC1CC1 → C=C=CCCCC1CC1: 82.6 ± 2.0, -0.5 ± 0.4
CCO/N=C(\F)[C@H]1C[C@H]1C → CCON1CC(C)C=C1F: 55.0 ± 0.7, -4.5 ± 0.7
CS(=O)CCCB(O)O → [CH2-][S+](C)OCCB(O)O: 87.5 ± 0.6, 32.4 ± 0.6
O=[N+]([O-])NCCCF → N=[N+]([O-])OCCCF: 73.2 ± 0.6, 14.2 ± 0.6
C=C1OCC=C(C(C)CP)O1 → CC(CP)C1=CCCC(=O)O1: 75.5 ± 2.1, -32.0 ± 0.8
CCCCC(C)=O → C=C(C)OCCC: 94.1 ± 0.3, 18.0 ± 0.3